Isomers by computed energy, kJ/mol (gas phase, electronic energies; best shapes found; ±3 kJ/mol)

| isomer | energy |
|---|---|
| CN[BH-](S)C(=[NH2+])C(C)O | 0 |
| CNS[BH2-]C(=[NH2+])C(C)O | 108 |
| CNS[BH2-]/C([NH3+])=C(\C)O | 161 |

| isomer | energy |
|---|---|
| FC1=CCN=C1OCCl | 0 |
| C=C=C(F)C(=N)OCCl | 116 |
| C#C/C(F)=C(\N)OCCl | 171 |
| CC1=C(F)C(OCCl)=N1 | 236 |

| isomer | energy |
|---|---|
| NCC1=C(O)C=CC1 | 0 |
| C#CC(O)(C=C)CN | 173 |
| C=CC1(CN)OC1=C | 181 |

| isomer | energy |
|---|---|
| OC1=C(CBr)C[C@H](Cl)[C@@H]1O | 0 |
| C=C1C[C@H](Cl)[C@H](O)[C@@]1(O)Br | 22 |
| C=C1[C@H](Cl)C[C@H](O)[C@@]1(O)Br | 24 |
| C/C(CC(Cl)C=O)=C(\O)Br | 66 |
| C[C@]12C[C@H](Cl)[C@H](O1)[C@@]2(O)Br | 89 |